Calculated relative energies of isomers, kcal/mol (gas phase, electronic energies; best shapes found; ±0.6 kcal/mol)

CSC/C=C/C#CC(=O)SC < CSC/C(=C/C#CC=O)SC < CSCC(C=C=C=C=O)SC < CS[C@H]1C(C#CC=O)[C@@H]1SC
0.0, 10.4, 17.4, 19.2

C=C(NC)C(C)CC#N < C=C1NC/C(=N\C)C1C < C=C=NC/C(=C\C)NC
0.0, 6.4, 32.0

NC#CC(C=O)SN < N=C=C[C@H]1S[C@H]1ON < NOC(N)=C=CC=S < NC#C/C=C(/S)ON < NC#C/C(S)=C\ON < NC#C[C@H]1S[C@H]1ON < N=C=C=CC(S)ON
0.0, 29.0, 34.3, 39.0, 39.7, 41.0, 44.0

NOC(=O)C(=O)CBr < NOC(=O)C(Br)C=O < NOC(=O)C1(Br)CO1
0.0, 1.2, 23.4